Addition, calculated (gas phase, no zero-point energy; relative to separate molecules; closed-shell steps only)

barrier, reaction energy in kcal/mol
C=C(C)SO.CC1=CSNN1 | CC1=NNS[C@H]1C[C@H](C)SO | 38 ± 1 | -37 ± 1
FC(S)C1CC1.NC/C=C\[SiH3] | NCC[C@H]([SiH3])S[C@@H](F)C1CC1 | 47 ± 1 | -23 ± 1
NC1C/C1=C\Cl.OC/C(Br)=N\P | N[C@H]1C[C@@H]1[C@@H](Cl)P/N=C(/Br)CO | 72 ± 1 | -40 ± 1
C=C1CC1(C)F.CO/N=C(\C)Br | CON[C@](C)(Br)CC1=C[C@@]1(C)F | 43 ± 1 | -12 ± 1
C=CC#CP.ClC1NCN1 | PC=C=CCN1CNC1Cl | 37 ± 1 | -16 ± 1
C/C(F)=C(\F)Br.C=C1C(=O)C1C | CC1C(O)=C1CC/C(F)=C(\F)Br | 57 ± 1 | -13 ± 1
CC(N)=C=CF.CN1CSC1=O | CN1CS[C@H]1O[C@](C)(N)C#CF | 68 ± 1 | +37 ± 1
C=NCCBr.CC(=N)C(C)=N | C=C(NCNCCBr)C(C)=N | 37 ± 1 | -10 ± 1
C/C(O)=C/ON.C=CC(=N)C=C | C=CC(=N)C(C)O/C(C)=C\ON | 55 ± 1 | -12 ± 1
Cc1nccn1C.PC1CCN=N1 | CC1=NCC(N2CCC(P)=N2)N1C | 41 ± 1 | -8 ± 1
C#C/C=C\C=C.[CH2-][S+](C)C | C=C/C=C\[C-]=C/C[S+](C)C | 17 ± 1 | -6 ± 1
C=C1C[C@H]2C[C@@H]12.NC12CN1CS2 | C(N[C@@]12CN1CS2)[C@H]1C[C@H]2C[C@@H]12 | 81 ± 1 | -17 ± 1
CON=C=N.O=c1so/c(=N/O)s1 | CON(C=N)C1(N=O)OSC(=O)S1 | 49 ± 1 | -2 ± 1
C=C1C[C@H]2C[C@@H]12.NC12CN1CS2 | C(N[C@@]12CN1CS2)[C@@H]1C[C@H]2C[C@H]21 | 68 ± 1 | -18 ± 1
CC(Cl)=C=S.SC=C1COC1 | C[C@](Cl)(C=S)[C@H]1OC/C1=C\S | 25 ± 1 | -34 ± 1
C=C(S)C(O)Br.CC1(C=S)CO1 | CC1(CSC/C(S)=C(/O)Br)CO1 | 25 ± 1 | -20 ± 1
C=C(N)C(=C)F.CC(Cl)=C=S | C=C(F)C(=N)C/C(S)=C(/C)Cl | 5 ± 1 | -35 ± 1
BrC1=CCS1.SCS | SCSC1(Br)CCS1 | 38 ± 2 | -26 ± 1
C=C1PCCS1.F/C=C/C(=S)S | CC1(SC(=S)/C=C/F)PCCS1 | 17 ± 1 | -22 ± 1
CC(Cl)=C=S.SC=C1COC1 | C/C(Cl)=C\SSC=C1COC1 | 26 ± 2 | -35 ± 1
C/C=C/NBS.FC(=S)C(=S)S | C[C@H](/C=[NH+]/BS)[C@](F)([S-])C(=S)S | 11 ± 1 | +8 ± 1
Cc1nccn1C.PC1CCN=N1 | CC1=NC[C@H](P[C@@H]2CCN=N2)N1C | 65 ± 2 | -4 ± 1
CCOPO.OC1C=C1CF | CCOPO[C@]1(CF)C[C@@H]1O | 43 ± 1 | -36 ± 1
Cc1cncs1.O=C1CC12BO2 | C[C@]1(B2O[C@]23CC3=O)C=NCS1 | 32 ± 1 | -12 ± 1
C=COC#CO.CSCC(=S)S | C=COC([C]O)SC(=S)CSC | 29 ± 1 | -13 ± 1